[3+2] cycloaddition: 13 computed examples (gas phase, no zero-point energy; relative to separate molecules)

reaction energy, barrier in kcal/mol
C=[O+][O-].COC(=O)OCC1CO1 | CO[C@@]1(OC[C@H]2CO2)OCOO1 | -33.4 ± 0.5 | 3.4 ± 0.5
C=[N+](C)[O-].COC(=O)OCC=O | COC(=O)OCC1OCN(C)O1 | -20.9 ± 0.9 | 6.2 ± 0.8
C#CCOC(=O)OC.C#[N+][O-] | COC(=O)OCc1ccno1 | -81.7 ± 0.8 | 11.5 ± 0.8
COC(=O)OCc1ccc(N)cc1.O=[O+][O-] | COC(=O)OCC1=CC=C(N)[C@@H]2OOO[C@H]12 | -26.1 ± 1.1 | 11.8 ± 1.1
C#CCOC(=O)OC.C#[N+][O-] | COC(=O)OCc1cnoc1 | -81.7 ± 0.8 | 12.5 ± 0.8
C=[N+]=[N-].COC(=O)OCS(C)=O | COC1(OCS(C)=O)CN=NO1 | 10.0 ± 0.8 | 21.5 ± 0.8
C=[N+](C)[O-].COC(=O)OCF | COC1(OCF)OCN(C)O1 | -1.8 ± 0.8 | 25.5 ± 0.8
C#[N+][O-].CCOC(=O)OC | CCOC1(OC)OC=NO1 | -19.0 ± 0.7 | 26.1 ± 0.7
C#[N+][O-].COC(=O)OC | COC1(OC)OC=NO1 | -18.9 ± 0.6 | 26.2 ± 0.6
C#[N+][O-].COC(=O)OCc1cccs1 | COC1(OCc2cccs2)OC=NO1 | -17.6 ± 1.0 | 27.6 ± 1.0
C=[N+]=[N-].COC(=O)OCc1ccc(Cl)cc1 | COC(=O)OCC1=C[C@@H]2CN=N[C@]2(Cl)C=C1 | -5.0 ± 1.1 | 27.8 ± 1.1
CN=[N+]=[N-].COC(=O)OCC(F)F | COC1(OCC(F)F)ON=NN1C | 19.9 ± 0.9 | 35.0 ± 0.9
C#CCCOC(=O)OC.[N-]=[N+]=N | C#CCCOC1(OC)NN=NO1 | 24.1 ± 0.8 | 41.1 ± 0.8